Easiest calculated reactions found for FC(F)CN=C=S, by partner (electronic energies, gas phase; relative to separate molecules; from a machine-learned potential, ±0.7 kcal/mol)

| partner | products | barrier (kcal/mol) | reaction energy (kcal/mol) |
|---|---|---|---|
| hydrogen bromide | FC(F)C/N=C(/S)Br | 22 | -2 |
| 1,3-butadiene | FC(F)C/N=C1\CC=CCS1 | 31 | -21 |
| hydroxyborane | FC(F)CN1[BH2-][OH+]C1=S | 13 | 6 |
| 2-methoxybutadiene | COC1=CCS/C(=N/CC(F)F)C1 | 28 | -21 |
| formic acid | O=CO/C(S)=N\CC(F)F | 26 | 5 |
| hydrogen fluoride | FC(=S)NCC(F)F | 38 | -8 |
| boron trifluoride | FB(F)N(CC(F)F)C(F)=S | 25 | 8 |
| ozone | FC(F)C/N=C1\OOOS1 | 15 | -26 |
| hydrogen sulfide | FC(F)CN=C(S)S | 35 | -4 |
| 1-methoxybutadiene | COC=C=CC/C(S)=N\CC(F)F | 44 | 9 |